Isomers by computed energy, kcal/mol (gas phase, electronic energies; best shapes found; ±0.6 kcal/mol)

| isomer | energy |
|---|---|
| COC1=CSBCC1 | 0.0 |
| COC1=C[S+]2[BH2-]C2C1 | 25.3 |
| COC1=CC[BH2-][S+]=C1 | 33.8 |
| COC1C=C[BH2-][S+]=C1 | 42.2 |

---

| isomer | energy |
|---|---|
| C[Si](C)(C)C1CC=CCC1 | 0.0 |
| C=C/C=C\C(C)[Si](C)(C)C | 15.8 |
| C=CCC/C=C/[Si](C)(C)C | 19.6 |

---

| isomer | energy |
|---|---|
| C=CC1C=NC(C=O)=C1S | 0.0 |
| C=CC1=C(C=O)N=CC1S | 0.8 |
| C=CC1=CC=NC1(S)C=O | 1.7 |
| C=CC1(C=O)N=CC=C1S | 4.0 |
| C=CC1(S)C=CN=C1C=O | 7.8 |
| O=C[C@]12N=C[C@@H]3C[C@H]1[C@@]32S | 20.3 |
| C=C1[C@H]2C=N[C@H](C=O)[C@@]12S | 27.6 |

---

| isomer | energy |
|---|---|
| N#C/C(N)=C\CC1CC1 | 0.0 |
| N=CC(=N)/C=C/C1CC1 | 13.9 |
| N=C=C(N)/C=C/C1CC1 | 30.7 |
| N[C]/C(N)=C\C=C1CC1 | 55.3 |

---

| isomer | energy |
|---|---|
| C=C(SC)C(C)C=O | 0.0 |
| CSC1=C(C)COC1 | 0.9 |
| C=[S+][C-]1COCC1C | 37.5 |
| C=C(C)/C(C[O-])=[S+]/C | 59.2 |

---

| isomer | energy |
|---|---|
| C1C[C@@H]2CC[C@@H](CC2)O1 | 0.0 |
| OCCC1CC=CCC1 | 4.3 |
| CC/C=C\C=C\CCO | 21.2 |
| C=C/C=C\CCCCO | 23.4 |
| C=CCCC(=C)CCO | 26.3 |
| C=CCC/C=C/CCO | 26.4 |

---

| isomer | energy |
|---|---|
| C=C1OCOC1(C)F | 0.0 |
| C[C@]12C[C@@]1(F)OCO2 | 23.2 |
| CC1=CC1(F)OCO | 40.1 |
| C=C1CC1(F)OCO | 40.8 |
| CC1=[O+][CH-]OC1(C)F | 41.6 |

---

| isomer | energy |
|---|---|
| NC1CSCC(=O)N1 | 0.0 |
| N=CCSCC(N)=O | 9.9 |
| NC1CSCC(O)=N1 | 10.0 |
| N=C(O)CS/C=C/N | 22.5 |
| N=CCSCC(=N)O | 25.4 |
| [NH3+]C1CSCC([O-])=N1 | 45.0 |

---

| isomer | energy |
|---|---|
| N#CC(=O)CBr | 0.0 |
| N#C/C(Br)=C/O | 0.6 |
| N#CC(Br)C=O | 2.0 |
| N#C[C@H]1O[C@@H]1Br | 21.5 |

---

| isomer | energy |
|---|---|
| CC1(CF)NCCCS1 | 0.0 |
| C=NC(C)(F)CSCC | 8.1 |
| C=NC(C)(CF)SCC | 17.8 |
| C=[N+](CC)C(C)([S-])CF | 37.1 |